Lowest calculated barriers found (gas phase, electronic energies; products apart; closed-shell steps only; from a machine-learned potential)

reactant: CC/C(F)=C1\COCCO1
product: C=C(OCC=O)C(F)CC
barrier: 265 ± 3 kJ/mol
reaction energy: -5 ± 3 kJ/mol

reactant: CC/C(F)=C1\COCCO1
product: C=COC/C(O)=C(/F)CC
barrier: 331 ± 3 kJ/mol
reaction energy: 15 ± 3 kJ/mol

reactant: CC/C(F)=C1\COCCO1
product: C.C=C(F)C1=COCCO1
barrier: 339 ± 9 kJ/mol
reaction energy: 45 ± 3 kJ/mol

reactant: CC/C(F)=C1\COCCO1
product: C=CO/C(CO)=C(\F)CC
barrier: 349 ± 3 kJ/mol
reaction energy: 38 ± 3 kJ/mol

reactant: CC/C(F)=C1\COCCO1
product: CCC(F)=C=COCCO
barrier: 369 ± 3 kJ/mol
reaction energy: 84 ± 3 kJ/mol

* * *

reactant: CN(C)C(O)S
product: CN(C)C=O.S
barrier: 84 ± 2 kJ/mol
reaction energy: -26 ± 2 kJ/mol

reactant: CN(C)C(O)S
product: C[NH+](C)C(O)[S-]
barrier: 107 ± 2 kJ/mol
reaction energy: 40 ± 2 kJ/mol

reactant: CN(C)C(O)S
product: CN(C)C=S.O
barrier: 146 ± 2 kJ/mol
reaction energy: -18 ± 2 kJ/mol

reactant: CN(C)C(O)S
product: CNC.O=CS
barrier: 153 ± 2 kJ/mol
reaction energy: 41 ± 2 kJ/mol

* * *

reactant: CC(=N)OCc1ccc(C#N)cc1
product: C=C1C=CC(C#N)=CC1NC(C)=O
barrier: 233 ± 4 kJ/mol
reaction energy: 58 ± 4 kJ/mol

reactant: CC(=N)OCc1ccc(C#N)cc1
product: CC#N.N#Cc1ccc(CO)cc1
barrier: 265 ± 4 kJ/mol
reaction energy: 47 ± 4 kJ/mol

reactant: CC(=N)OCc1ccc(C#N)cc1
product: C.N#COCc1ccc(C#N)cc1
barrier: 450 ± 4 kJ/mol
reaction energy: 111 ± 4 kJ/mol

* * *

reactant: CC(=O)OOC1=CC1
product: C=CC(=O)OC(C)=O
barrier: 31 ± 1 kJ/mol
reaction energy: -483 ± 2 kJ/mol